Lowest calculated barriers found (electronic energies, gas phase; reactants and products apart; ±0.6 kcal/mol)

{"reactant": "C=C(N)N=C=C(C)S", "reactions_kcal_mol": [{"product": "CC#C/N=C(/N)CS", "barrier": 51, "reaction_energy": -3, "type": "[1,5] shift of a group"}, {"product": "C/C(N)=N\\C1=C(S)C1", "barrier": 56, "reaction_energy": 12}, {"product": "C=CN.CC(=S)C#N", "barrier": 57, "reaction_energy": -1}, {"product": "CC(=N)N=C=C(C)S", "barrier": 63, "reaction_energy": -5, "type": "[1,3] hydrogen shift"}]}

---

{"reactant": "CC#C/C(CBr)=N\\O", "reactions_kcal_mol": [{"product": "CC=C=C(CBr)N=O", "barrier": 36, "reaction_energy": 16, "type": "[1,5] hydrogen shift"}]}

---

{"reactant": "CC1N=C1Br.Nc1con(N)c1=S", "reactions_kcal_mol": [{"product": "Br.CC1N=C1Nc1con(N)c1=S", "barrier": 19, "reaction_energy": -12}, {"product": "CC1=C(Br)N1[C@H]1ON(N)C(=S)[C@@H]1N", "barrier": 46, "reaction_energy": 22, "type": "addition"}]}

---

{"reactant": "BrC=C=C1C2=CC12", "reactions_kcal_mol": [{"product": "C#CC=C=C=CBr", "barrier": 13, "reaction_energy": -42}, {"product": "BrC#CC1=C2CC12", "barrier": 68, "reaction_energy": -2, "type": "[1,5] hydrogen shift"}]}

---

{"reactant": "O=C1CC2(Br)CCN12", "reactions_kcal_mol": [{"product": "C=C(Br)CCN=C=O", "barrier": 36, "reaction_energy": -24}, {"product": "O=C(Br)CC1=NCC1", "barrier": 39, "reaction_energy": -7}, {"product": "Br.O=C1CC2=CCN12", "barrier": 48, "reaction_energy": 48, "type": "loss of hydrogen bromide"}, {"product": "BrC1=NCC1.C=C=O", "barrier": 58, "reaction_energy": 25, "type": "retro-[2+2] cycloaddition"}, {"product": "O=CCC1(Br)CC=N1", "barrier": 67, "reaction_energy": 5}, {"product": "OC1=CC2(Br)CCN12", "barrier": 82, "reaction_energy": 21, "type": "[1,3] hydrogen shift"}]}

---

{"reactant": "C=C=C1CC1=C.ON1C=CC1", "reactions_kcal_mol": [{"product": "C=C1C2=C(C2)C[C@H]2[C@@H]1CN2O", "barrier": 19, "reaction_energy": -50, "type": "[4+2] cycloaddition"}, {"product": "C=C1C2=C(C2)C[C@H]2CN(O)[C@@H]12", "barrier": 24, "reaction_energy": -51, "type": "[4+2] cycloaddition"}, {"product": "C#C[C@]1([C@H]2CCN2O)CC1=C", "barrier": 30, "reaction_energy": -40, "type": "addition"}, {"product": "C=C1C/C1=C\\CC1C=CN1O", "barrier": 42, "reaction_energy": -38, "type": "addition"}]}